Lowest calculated barriers found (gas phase, no zero-point energy; reactants and products apart; closed-shell steps only; from a machine-learned potential)

reactant: C[C@@H](CO)[C@@H]1C=CN1C
product: C/N=C/C=C/C(C)CO
barrier: 27.8 ± 0.6 kcal/mol
reaction energy: -20.2 ± 0.6 kcal/mol

---

reactant: C[C@]12C[C@H](C1)[SiH2]2
product: C=CCC(C)=[SiH2]
barrier: 47.0 ± 2.0 kcal/mol
reaction energy: +9.0 ± 0.4 kcal/mol

reactant: C[C@]12C[C@H](C1)[SiH2]2
product: C=C(C)CC=[SiH2]
barrier: 48.9 ± 2.1 kcal/mol
reaction energy: +7.1 ± 0.4 kcal/mol

reactant: C[C@]12C[C@H](C1)[SiH2]2
product: C=C[SiH2]C(=C)C
barrier: 54.6 ± 2.0 kcal/mol
reaction energy: -17.4 ± 0.4 kcal/mol

---

reactant: NC(=O)N1C=CNC=C1
product: N=C(O)N1C=CNC=C1
barrier: 46.7 ± 0.7 kcal/mol
reaction energy: +15.9 ± 0.6 kcal/mol

reactant: NC(=O)N1C=CNC=C1
product: N=C([O-])N1C=C[NH+]=CC1
barrier: 49.3 ± 0.8 kcal/mol
reaction energy: +34.8 ± 0.9 kcal/mol

reactant: NC(=O)N1C=CNC=C1
product: C1=CNC=CN1.N=C=O
barrier: 50.2 ± 0.9 kcal/mol
reaction energy: +24.9 ± 0.9 kcal/mol

reactant: NC(=O)N1C=CNC=C1
product: C1=CNCC=N1.N=C=O
barrier: 71.2 ± 0.7 kcal/mol
reaction energy: +20.9 ± 0.8 kcal/mol

reactant: NC(=O)N1C=CNC=C1
product: NC(=O)[N+]1=CCN=C[CH-]1
barrier: 75.7 ± 2.2 kcal/mol
reaction energy: +23.6 ± 0.9 kcal/mol

reactant: NC(=O)N1C=CNC=C1
product: C#C.N=C/C=N/C(N)=O
barrier: 83.0 ± 0.8 kcal/mol
reaction energy: +51.0 ± 0.9 kcal/mol

---

reactant: C1CSSC1.C=C(C)SCBr
product: CC(C)(SCBr)C1CSSC1
barrier: 85.8 ± 0.8 kcal/mol
reaction energy: -21.5 ± 0.8 kcal/mol

reactant: C1CSSC1.C=C(C)SCBr
product: C[C@@H](C[C@@H]1CCSS1)SCBr
barrier: 91.6 ± 0.8 kcal/mol
reaction energy: -24.6 ± 0.8 kcal/mol

---

reactant: C[C@@H]1SC[C@@]1(F)S
product: CC1SCC1=S.F
barrier: 44.6 ± 0.5 kcal/mol
reaction energy: +8.3 ± 0.5 kcal/mol

reactant: C[C@@H]1SC[C@@]1(F)S
product: CC1SC=C1S.F
barrier: 60.7 ± 0.5 kcal/mol
reaction energy: +13.9 ± 0.5 kcal/mol

reactant: C[C@@H]1SC[C@@]1(F)S
product: CCSCC(F)=S
barrier: 71.0 ± 0.5 kcal/mol
reaction energy: -2.6 ± 0.5 kcal/mol

reactant: C[C@@H]1SC[C@@]1(F)S
product: CC1=C(F)CS1.S
barrier: 74.2 ± 2.1 kcal/mol
reaction energy: +21.7 ± 0.5 kcal/mol

reactant: C[C@@H]1SC[C@@]1(F)S
product: CC1SC=C1F.S
barrier: 74.4 ± 2.1 kcal/mol
reaction energy: +24.6 ± 0.5 kcal/mol

---

reactant: C/N=N/[C@@H](C)[C@H](C)S
product: C/[NH+]=N/[C@@H](C)[C@H](C)[S-]
barrier: 25.1 ± 0.6 kcal/mol
reaction energy: +23.9 ± 0.6 kcal/mol

reactant: C/N=N/[C@@H](C)[C@H](C)S
product: C/C=N/NC.C=CS
barrier: 54.4 ± 0.6 kcal/mol
reaction energy: +26.6 ± 0.6 kcal/mol

reactant: C/N=N/[C@@H](C)[C@H](C)S
product: C=NN[C@@H](C)[C@H](C)S
barrier: 66.8 ± 0.6 kcal/mol
reaction energy: +1.5 ± 0.6 kcal/mol

reactant: C/N=N/[C@@H](C)[C@H](C)S
product: CN/N=C(/C)C(C)S
barrier: 69.1 ± 0.7 kcal/mol
reaction energy: -0.1 ± 0.6 kcal/mol

---

reactant: SN1C=CNC=C1
product: SC1C=[NH+][CH-]C=N1
barrier: 23.9 ± 2.1 kcal/mol
reaction energy: +0.1 ± 0.6 kcal/mol

reactant: SN1C=CNC=C1
product: S.c1cnccn1
barrier: 30.9 ± 2.1 kcal/mol
reaction energy: -23.2 ± 0.5 kcal/mol

reactant: SN1C=CNC=C1
product: [S-][N+]1=CCNC=C1
barrier: 55.1 ± 0.6 kcal/mol
reaction energy: +1.5 ± 0.5 kcal/mol

reactant: SN1C=CNC=C1
product: SN1C=CN[C]C1
barrier: 60.6 ± 0.5 kcal/mol
reaction energy: +32.1 ± 0.5 kcal/mol

reactant: SN1C=CNC=C1
product: SN1[C@@H]2C=NC[C@@H]21
barrier: 72.2 ± 0.6 kcal/mol
reaction energy: +10.6 ± 0.5 kcal/mol

---

reactant: CNC(=O)OOC
product: C=O.CNC(=O)O
barrier: 33.0 ± 0.5 kcal/mol
reaction energy: -51.9 ± 0.5 kcal/mol

reactant: CNC(=O)OOC
product: C/N=C(/O)OOC
barrier: 52.3 ± 0.5 kcal/mol
reaction energy: +20.2 ± 0.5 kcal/mol

---

reactant: C=C1SC12CO2.C=CC[SiH3]
product: C=CC[SiH2]SC(=C)C1CO1
barrier: 29.9 ± 2.1 kcal/mol
reaction energy: -58.9 ± 0.7 kcal/mol

---

reactant: C/C=N\COCCl
product: C=NCC.O=CCl
barrier: 47.6 ± 0.5 kcal/mol
reaction energy: +5.4 ± 0.5 kcal/mol

---

reactant: C=CC1(CC)OC1=S
product: C=CC1(CC)SC1=O
barrier: 10.5 ± 0.6 kcal/mol
reaction energy: -16.4 ± 0.6 kcal/mol

reactant: C=CC1(CC)OC1=S
product: C=CC(=O)CC.[C-]#[S+]
barrier: 40.9 ± 0.6 kcal/mol
reaction energy: +20.0 ± 0.6 kcal/mol

reactant: C=CC1(CC)OC1=S
product: CCC1=CCC(=S)O1
barrier: 46.0 ± 2.1 kcal/mol
reaction energy: -31.4 ± 0.6 kcal/mol

---

reactant: C=C(C)C(CO)ON
product: C=O.CC(C)=CON
barrier: 46.0 ± 0.6 kcal/mol
reaction energy: +17.8 ± 0.6 kcal/mol